Calculated reaction energies (electronic energies, gas phase; products apart; closed-shell steps only; ±3 kJ/mol)

CC[C@H]1B[C@@H]1O[C@@H]([NH:1]CC)[SH:2] → CC[C@H]1B[C@@H]1O[C@@H]([NH2+:1]CC)[S-:2] ([1,3] hydrogen shift): broken S2–H3; formed N1–H3; energy change 59 kJ/mol

CCN[C@@H](S)[O:1][C@H:2]1B[C@@H:3]1CC → CCNC(S)[OH:1].CC[C:3]1=[CH:2]B1 (fragmentation): broken O1–C2, C3–H4; formed O1–H4; energy change -37 kJ/mol

* * *

C=C1S[O:1][C@H:2](N)[CH2:3][C@@H]1SCN → C=C(S[OH:1])C(SCN)/[CH:3]=[CH:2]/N (rearrangement): broken O1–C2, C3–H4; formed O1–H4; energy change 55 kJ/mol

N[C@@H]1C[C@H](SC[NH2:3])[C:2](=[CH2:1])SO1 → N[C@@H]1C[C@@H]2SC[NH:3][C@:2]2([CH3:1])SO1 (rearrangement): broken N3–H4; formed C1–H4, C2–N3; energy change -61 kJ/mol

N[C@@H]1C[C@H](SC[NH2:3])[C:2](=[CH2:1])SO1 → N[C@@H]1C[C@@H]2SC[NH:3][C@@:2]2([CH3:1])SO1 (rearrangement): broken N3–H4; formed C1–H4, C2–N3; energy change -60 kJ/mol

C=C1SO[C@H:1]([NH2:2])[CH2:3][C@@H]1SCN → C=C1SO[CH:1]=[CH:3]C1SCN.[NH3:2] (loss of ammonia): broken C1–N2, C3–H4; formed N2–H4; energy change 95 kJ/mol

C=C1SO[C@H:1]([NH2:2])[CH2:3][C@@H]1SCN → C=C(SO[CH:1]=[NH:2])C(SCN)[CH3:3] (rearrangement): broken C1–C3, N2–H4; formed C3–H4; energy change 41 kJ/mol

* * *

CN(O)C(C)(Cl)[S:1][CH2:2][NH2:3] → CN(O)C(C)(Cl)[SH:1].[CH2:2]=[NH:3] (fragmentation): broken S1–C2, N3–H4; formed S1–H4; energy change 103 kJ/mol

C[N:1]([OH:2])[C:3](C)(SCN)[Cl:4] → C[N:1]([C:3](C)(SCN)[OH:2])[Cl:4] (rearrangement): broken N1–O2, C3–Cl4; formed N1–Cl4, O2–C3; energy change -49 kJ/mol

CC(Cl)(SCN)[N:2]([CH3:1])[OH:3] → CC(Cl)(SCN)[N:2]=[CH2:1].[OH2:3] (loss of water): broken C1–H4, N2–O3; formed O3–H4; energy change -79 kJ/mol

C[N:1]([OH:2])[C:3](SCN)([CH3:4])[Cl:5] → C[N:1]([C:3](SCN)=[CH2:4])[Cl:5].[OH2:2] (loss of water): broken N1–O2, C3–Cl5, C4–H6; formed N1–Cl5, O2–H6; energy change 43 kJ/mol

* * *

OC1=[CH:1]C[CH:2](F)[O:3]1 → OC([C@H:1]1C[C@H:2]1F)=[O:3] ([1,3] shift of a group): broken C2–O3; formed C1–C2; energy change -3 kJ/mol

FC1CC=[C:2]([OH:1])[O:3]1 → FC(CC=[C:2]=[O:1])[OH:3] (rearrangement): broken O1–H4, C2–O3; formed O3–H4; energy change 24 kJ/mol

OC1=C[CH2:1][CH:2]([F:3])O1 → Oc1c[cH:1][cH:2]o1.[FH:3] (loss of hydrogen fluoride): broken C1–H4, C2–F3; formed F3–H4; energy change 25 kJ/mol

FC1C[CH:2]=C([OH:1])O1 → FC1C[CH2:2]C(=[O:1])O1 ([1,3] hydrogen shift): broken O1–H3; formed C2–H3; energy change -101 kJ/mol

* * *

C[C:3]1(C#[C:4]N)C[N:2]1[CH3:1] → C[C:3](=C=[CH:4]N)C[N:2]=[CH2:1] (rearrangement): broken C1–H5, N2–C3; formed C4–H5; energy change -61 kJ/mol

C[N:1]1[CH2:2][C:3]1(C)C#[C:4]N → C/[N:1]=[CH:2]\[C:3](C)=C=[CH:4]N (rearrangement): broken N1–C3, C2–H5; formed C4–H5; energy change -69 kJ/mol

CN1CC1(C)[C:1]#C[NH2:2] → CN1CC1(C)[CH:1]=C=[NH:2] (rearrangement): broken N2–H3; formed C1–H3; energy change -44 kJ/mol

* * *

C=[C:1]=C(C1(C)CCC1)[SiH2:2]C → C=[CH:1]/C(C1(C)CCC1)=[SiH:2]/C ([1,3] hydrogen shift): broken Si2–H3; formed C1–H3; energy change 46 kJ/mol

C=[C:1]=[C:2](C1(C)CCC1)[SiH2:3]C → C=[C:1]1[C@H:2](C2(C)CCC2)[Si@H:3]1C (rearrangement): broken Si3–H4; formed C1–Si3, C2–H4; energy change 40 kJ/mol

C[SiH2]C(=C=[CH2:1])[C:2]1(C)CC[CH2:3]1 → C[SiH2]/C(C#[CH:1])=[C:2](/C)CC[CH3:3] (rearrangement): broken C1–H4, C2–C3; formed C3–H4; energy change -19 kJ/mol

C=[C:1]=C([SiH2]C)[C:2]1(C)CC[CH2:3]1 → C=[C:1]1C([SiH2]C)=[C:2](C)CC[CH2:3]1 ([1,3] shift of a group): broken C2–C3; formed C1–C3; energy change -154 kJ/mol

C[SiH2:4][C:3](C1([CH3:5])CCC1)=[C:2]=[CH2:1] → C[SiH2:4][C:2]#[C:3]C1([CH2:5][CH3:1])CCC1 (rearrangement): broken C1–C2, C3–Si4, C5–H6; formed C1–C5, C1–H6, C2–Si4; energy change -27 kJ/mol